Easiest reactions found, calculated (electronic energies, gas phase; reactants and products apart; ±0.03 eV)

reactant: CC1[OH+][BH-]1C(F)/C(Cl)=N\N
product: C[C@H]1OB1[C@H](F)/C(Cl)=N\N.[H][H]
reaction energy: +0.70 eV
barrier: 1.97 eV

reactant: CC1[OH+][BH-]1C(F)/C(Cl)=N\N
product: CC1BO1.N/N=C(/Cl)CF
reaction energy: +0.50 eV
barrier: 2.62 eV

reactant: C=CO.COCOCS(C)(=O)=O
product: C=S(=O)(COCOC)OC(C)O
reaction energy: +1.17 eV
barrier: 2.36 eV

reactant: C=CO.COCOCS(C)(=O)=O
product: COCOC=S(C)(=O)OC(C)O
reaction energy: +1.39 eV
barrier: 2.79 eV